Isomers by computed energy, kcal/mol (gas phase, no zero-point energy; best shapes found; ±0.4 kcal/mol)

O=CC#CC1=CSCC1 < O=C1C=C1C1=CSCC1 < O=C=C=C=C1CCSC1 < C=C1C#CC(=O)SCC1 < C=C(C=C=C=O)CC=S
0.0, 5.0, 9.4, 11.0, 17.9

O=CCNC=O < N=CCOC=O ≈ C/N=C/OC=O < C=NCOC=O < O=COC1CN1 < O[C@@H]1O[C@@H]2CN12 < [CH2-]/[NH+]=C/OC=O
0.0, 11.0, 11.0, 15.0, 26.0, 51.7, 52.8